Ring closure (ring of 6): 5 computed examples (gas phase, electronic energies; closed-shell steps only; ±0.6 kcal/mol)

barrier, reaction energy in kcal/mol
BC1=NC(CN)OC1=O>>O=C1OC2C[NH2+][BH2-]C1=N2  14  +13
C=CNC(=C)N=C>>C=C1[N-]CCC=[NH+]1  30  +19
CC(S)C#C/N=N\C=O>>CC(S)C1=C=NN=CO1  32  +3
C#C/C=C1\CCC1=S>>C1=CSC2=C(C=1)CC2  56  +8
C=CC#CC=O>>C1=C=COCC=1  57  +51